Calculated reaction energies (gas phase, no zero-point energy; relative to separate molecules; from a machine-learned potential, ±0.6 kcal/mol)

**N#CF.N[C@@H]1N[C@@H](O)O1**
1. N=C(F)O[C@@H]1N[C@@H](N)O1; ΔE -31.4 kcal/mol  (addition)